Isomers by computed energy, kcal/mol (electronic energies, gas phase; best shapes found; ±0.5 kcal/mol)

CC[C@@H]1C[C@H](C)P1 < C/C=C/CC(C)P < C=CCC(P)CC
0.0, 5.9, 9.0

---

C=C1NC(C)(C)C1C < C=C=NC(C)(C)CC < C#CNC(C)(C)CC
0.0, 2.7, 18.1